Calculated reactions, lowest barriers found (electronic energies, gas phase; reactants and products apart; machine-learned potential)

{"reactant": "NC(=O)C1=CB1.NC=C=C=NN", "reactions_kcal_mol": [{"product": "N=CC(=C=NN)C(N)(O)C1=CB1", "barrier": 16.5, "reaction_energy": -12.9, "error": 0.9, "type": "addition"}]}

{"reactant": "CC1=C(C)OBC1", "reactions_kcal_mol": [{"product": "CC1=C[BH2-][O+]=C1C", "barrier": 30.4, "reaction_energy": 22.4, "error": 0.5, "type": "[1,2] hydrogen shift"}, {"product": "C=C1CBOC1=C.[H][H]", "barrier": 71.6, "reaction_energy": 38.8, "error": 0.5, "type": "loss of hydrogen"}, {"product": "C=C=C(C)CBO", "barrier": 81.0, "reaction_energy": 24.3, "error": 0.5}, {"product": "C=C1C[BH2-][O+]=C1C", "barrier": 87.3, "reaction_energy": 35.2, "error": 0.5, "type": "[1,4] hydrogen shift"}, {"product": "C[C-]1O[B+]CC1C", "barrier": 88.4, "reaction_energy": 75.4, "error": 2.1, "type": "hydrogen shift"}, {"product": "BOC(=C)C(=C)C", "barrier": 100.7, "reaction_energy": 29.6, "error": 0.6}, {"product": "CB=O.CC#CC", "barrier": 102.7, "reaction_energy": 20.9, "error": 0.5}, {"product": "C=C=C(C)OBC", "barrier": 118.8, "reaction_energy": 35.5, "error": 0.5}]}

{"reactant": "C=C(O)C[SiH3].CC1=C(S)ON1", "reactions_kcal_mol": [{"product": "C[C@@]1(C[C@H](O)C[SiH3])NOC1=S", "barrier": 27.1, "reaction_energy": -40.2, "error": 0.8, "type": "addition"}, {"product": "CC(=O)C[SiH3].CC1=NOC1S", "barrier": 33.9, "reaction_energy": -24.6, "error": 0.8}]}

{"reactant": "B/C=C(\\C)F.CN(S)C(=O)Br", "reactions_kcal_mol": [{"product": "C/C(F)=C\\BOC(Br)N(C)S", "barrier": 8.5, "reaction_energy": -46.7, "error": 0.8, "type": "addition"}, {"product": "C/C(F)=C\\BN(C)S.O=CBr", "barrier": 11.5, "reaction_energy": -30.5, "error": 0.8}]}